Lowest calculated barriers found (gas phase, no zero-point energy; products apart; closed-shell steps only; machine-learned potential)

Start: N#CCC(=O)/C=C/S
→ N#CCC(=O)CC=S: barrier 2.45 ± 0.02 eV, ΔE = 0.19 ± 0.02 eV  ([1,3] hydrogen shift)
→ N#C/C=C(O)\C=C\S: barrier 2.54 ± 0.02 eV, ΔE = 0.18 ± 0.02 eV  ([1,3] hydrogen shift)
→ C=C=NC(S)C=C=O: barrier 2.58 ± 0.02 eV, ΔE = 1.66 ± 0.02 eV  ([3,3] sigmatropic shift)
→ N#C/C=C(/[O-])CC=[SH+]: barrier 3.17 ± 0.03 eV, ΔE = 2.33 ± 0.09 eV  ([1,3] hydrogen shift)
→ N#C[C@H]1C(=O)C[C@H]1S: barrier 3.21 ± 0.02 eV, ΔE = 0.36 ± 0.02 eV
→ C=C=N.O=C=C=CS: barrier 3.34 ± 0.02 eV, ΔE = 2.80 ± 0.02 eV
→ N=C1CC(=O)C=C1S: barrier 3.76 ± 0.02 eV, ΔE = -0.50 ± 0.02 eV

Start: CC(C)/C=C/C(=O)CC(F)(F)F
→ CC(C)C1C=C(CC(F)(F)F)O1: barrier 2.10 ± 0.04 eV, ΔE = 1.01 ± 0.04 eV  (ring closure (ring of 4))
→ C[C@H]1C[C@@H]1/C=C(\O)CC(F)(F)F: barrier 2.38 ± 0.04 eV, ΔE = 0.67 ± 0.04 eV
→ CC(C)/C=C/C(O)=C/C(F)(F)F: barrier 2.81 ± 0.04 eV, ΔE = 0.30 ± 0.04 eV  ([1,3] hydrogen shift)
→ CC(C)/C=C/C(=O)C=C(F)F.F: barrier 3.09 ± 0.04 eV, ΔE = 1.24 ± 0.04 eV  (loss of hydrogen fluoride)
→ CC(C)C=C=C(O)CC(F)(F)F: barrier 3.12 ± 0.04 eV, ΔE = 1.05 ± 0.04 eV  ([1,3] hydrogen shift)
→ CC(C)C[C@H]1C(=O)[C@H]1C(F)(F)F: barrier 3.45 ± 0.09 eV, ΔE = 1.18 ± 0.04 eV

Start: CC(=O)CC(=O)/C=C\CO
→ CC(=O)C/C(O)=C/C=C/O: barrier 1.42 ± 0.02 eV, ΔE = -0.02 ± 0.02 eV  ([1,5] hydrogen shift)
→ CC(=O)C/C(O)=C/C=C\O: barrier 1.57 ± 0.02 eV, ΔE = -0.02 ± 0.02 eV  ([1,5] hydrogen shift)
→ C/C(O)=C/C(=O)/C=C\CO: barrier 2.61 ± 0.02 eV, ΔE = -0.26 ± 0.02 eV  ([1,3] hydrogen shift)
→ CC(=O)CC(=O)CC1CO1: barrier 2.84 ± 0.02 eV, ΔE = 0.46 ± 0.02 eV
→ C=C=CC(=O)CC(C)=O.O: barrier 3.13 ± 0.02 eV, ΔE = 0.87 ± 0.02 eV  (loss of water)
→ CC1=CC(=O)CC(CO)O1: barrier 3.21 ± 0.02 eV, ΔE = -0.52 ± 0.02 eV